Ring closure (ring of 5), calculated (gas phase, electronic energies; closed-shell steps only)

(barrier, reaction energy; kJ/mol)
CC(=O)NC#CCCCl>>Cc1[nH+][c-]c(CCCl)o1  95 ± 3  +65 ± 3
C=C(CO)OC1=CC1>>OCC1=[O+][C-]2CC2C1  251 ± 1  +80 ± 2
N=C1C2=C[C@@H]2C[C@@H]1N>>[NH-]C1=C2[C@H]3C[C@@H]1[NH2+][C@@H]23  83 ± 3  +69 ± 3
N#CCC#COc1ccccc1>>N#CCC1=[C-][O+]=C2C=CC=CC12  214 ± 4  +168 ± 4
C=CC=C=S>>[C]1C=CCS1  153 ± 2  +77 ± 2
C=C(CC=N)OC#CCl>>N=CCC1=[O+][C-]=C(Cl)C1  174 ± 3  +39 ± 3
C=C(C=N)C(=S)CN>>N=CC1=C([S-])C[NH2+]C1  102 ± 2  +25 ± 2
C=CCC(=O)/C=C(/[O-])Cc1ccco1>>O=C1C[CH-]CC1C(=O)Cc1ccco1  203 ± 2  +163 ± 3
CC#CNC(C)=O>>Cc1[c-][nH+]c(C)o1  98 ± 2  +68 ± 2